Computed activation energies (electronic energies, gas phase; closed-shell steps only)

# C#CC1=CSC(=C)C1N
- C=C=C=CSC(=C)C=N: barrier 55.2 ± 0.7 kcal/mol
- C#C/C(C=S)=C(\N)C=C: barrier 60.9 ± 0.6 kcal/mol
- C#C/C(=C/[S-])C(=C)C=[NH2+]: barrier 73.4 ± 0.6 kcal/mol
- C#C[C@]12CSC(=C)[C@H]1N2: barrier 80.9 ± 0.7 kcal/mol
- C=C1SCC2=C=CNC12: barrier 90.1 ± 0.7 kcal/mol
# CCC(CN)C(O)O
- CCC(C=O)CN.O: barrier 51.2 ± 0.6 kcal/mol
- CC/C(=C\O)CN.O: barrier 74.3 ± 0.6 kcal/mol
- C=C(CC)C(O)O.N: barrier 77.0 ± 0.6 kcal/mol
- CCCCN.O=CO: barrier 85.4 ± 0.6 kcal/mol
- C.C=C(CN)C(O)O: barrier 99.3 ± 2.1 kcal/mol
- C=N.CCCC(O)O: barrier 111.1 ± 0.6 kcal/mol
# C=NC(=S)C(=S)NO
- C=[NH+]C(=S)/C([S-])=N/O: barrier 21.7 ± 0.6 kcal/mol
- O[NH+]1CN=C([S-])C1=S: barrier 34.0 ± 0.6 kcal/mol
- CN=C=S.ON=C=S: barrier 56.5 ± 0.6 kcal/mol
- N=C1SS/C1=N/CO: barrier 58.8 ± 0.6 kcal/mol
# CC1=NCC=N1
- Cc1ncc[nH]1: barrier 37.0 ± 0.4 kcal/mol
- [C-]#[N+]/C(C)=N\C: barrier 77.5 ± 0.4 kcal/mol
- C=C1N=CCN1: barrier 78.1 ± 0.4 kcal/mol
- C=C=NCC=N: barrier 94.8 ± 0.4 kcal/mol
# C=C=C1OCC=C=C1CO
- C=C=C1OCC=C/C1=C/O: barrier 42.0 ± 0.4 kcal/mol
- C#CC(=C=C=C)CO.C=O: barrier 43.4 ± 0.5 kcal/mol
- C=CC12OC=CC1=C2CO: barrier 58.9 ± 0.4 kcal/mol
- CC1=C2OCC=C=C2CO1: barrier 59.5 ± 0.5 kcal/mol
- C=C=C1OCCC2=C1CO2: barrier 67.7 ± 0.5 kcal/mol
- C1=CCOC2=CCOCC=12: barrier 75.0 ± 0.5 kcal/mol
- C=CC1=C(CO)C#CCO1: barrier 86.8 ± 0.5 kcal/mol
# CO[C@]1(C)[C@H](C)O[C@H]1O
- CO[C@@](C)(C=O)[C@H](C)O: barrier 41.4 ± 0.4 kcal/mol
- C/C=C(/C)OC.O=CO: barrier 52.0 ± 0.4 kcal/mol
- CC=O.CO/C(C)=C/O: barrier 63.9 ± 0.4 kcal/mol
- C=C1[C@H](C)O[C@H]1O.CO: barrier 74.8 ± 0.4 kcal/mol
- CC1=C(O)OC1C.CO: barrier 85.2 ± 0.4 kcal/mol